Lowest calculated barriers found (gas phase, electronic energies; reactants and products apart)

{
  "reactant": "C=CO.CC(=O)NCC(N)=O",
  "reactions_kj_mol": [
    {
      "product": "CC(O)(CC=O)NCC(N)=O",
      "barrier": 112,
      "reaction_energy": -10,
      "error": 3,
      "type": "addition"
    },
    {
      "product": "CC(=O)NCC(=N)OCCO",
      "barrier": 250,
      "reaction_energy": 11,
      "error": 3,
      "type": "addition"
    },
    {
      "product": "CC(=O)N(CCO)CC(N)=O",
      "barrier": 296,
      "reaction_energy": -78,
      "error": 3,
      "type": "addition"
    },
    {
      "product": "CC(=O)NCC(=O)NCCO",
      "barrier": 337,
      "reaction_energy": -75,
      "error": 3,
      "type": "addition"
    }
  ]
}

---

{
  "reactant": "C=CO.CC(N)=O",
  "reactions_kj_mol": [
    {
      "product": "CC(N)(O)CC=O",
      "barrier": 100,
      "reaction_energy": -39,
      "error": 2,
      "type": "addition"
    },
    {
      "product": "CC(=N)OC(C)O",
      "barrier": 190,
      "reaction_energy": -57,
      "error": 2,
      "type": "addition"
    },
    {
      "product": "CC(=N)OCCO",
      "barrier": 251,
      "reaction_energy": -9,
      "error": 2,
      "type": "addition"
    },
    {
      "product": "C=C(O)C(C)(N)O",
      "barrier": 306,
      "reaction_energy": -7,
      "error": 2,
      "type": "addition"
    },
    {
      "product": "CC(=O)NCCO",
      "barrier": 313,
      "reaction_energy": -75,
      "error": 2,
      "type": "addition"
    }
  ]
}

---

{
  "reactant": "C=CO.NC(=O)COc1ccccc1",
  "reactions_kj_mol": [
    {
      "product": "NC(O)(CC=O)COc1ccccc1",
      "barrier": 114,
      "reaction_energy": -30,
      "error": 4,
      "type": "addition"
    },
    {
      "product": "C=CO[C@@H]1C=CC=C[C@H]1OCC(N)=O",
      "barrier": 306,
      "reaction_energy": 98,
      "error": 4,
      "type": "addition"
    }
  ]
}

---

{
  "reactant": "C=CNC(C)=O.C=CO",
  "reactions_kj_mol": [
    {
      "product": "C=CNC(C)(O)CC=O",
      "barrier": 100,
      "reaction_energy": -21,
      "error": 3,
      "type": "addition"
    },
    {
      "product": "C=CNC(C)(O)OC=C",
      "barrier": 135,
      "reaction_energy": 25,
      "error": 3,
      "type": "addition"
    },
    {
      "product": "CC(=O)/N=C/CC(C)O",
      "barrier": 158,
      "reaction_energy": -71,
      "error": 3,
      "type": "addition"
    },
    {
      "product": "CC(=O)/N=C/CCCO",
      "barrier": 172,
      "reaction_energy": -56,
      "error": 9,
      "type": "addition"
    }
  ]
}

---

{
  "reactant": "C=CO.NC(=O)CC1CO1",
  "reactions_kj_mol": [
    {
      "product": "N[C@@](O)(CC=O)C[C@@H]1CO1",
      "barrier": 102,
      "reaction_energy": -28,
      "error": 3,
      "type": "addition"
    },
    {
      "product": "C=COC(=O)CC1CO1.N",
      "barrier": 144,
      "reaction_energy": 15,
      "error": 3
    },
    {
      "product": "C[C@@H](O)OC(=N)C[C@H]1CO1",
      "barrier": 151,
      "reaction_energy": -46,
      "error": 3,
      "type": "addition"
    },
    {
      "product": "NC(=O)CC(CO)CC=O",
      "barrier": 176,
      "reaction_energy": -178,
      "error": 3
    },
    {
      "product": "N=C(CC1CO1)OCCO",
      "barrier": 227,
      "reaction_energy": 16,
      "error": 3,
      "type": "addition"
    },
    {
      "product": "N[C]CC1CO1.O=CCO",
      "barrier": 388,
      "reaction_energy": 238,
      "error": 3
    }
  ]
}

---

{
  "reactant": "C=CO.NC(=O)CCC(=O)O",
  "reactions_kj_mol": [
    {
      "product": "NC(O)(CC=O)CCC(=O)O",
      "barrier": 113,
      "reaction_energy": -22,
      "error": 3,
      "type": "addition"
    },
    {
      "product": "CC(O)NC(=O)CCC(=O)O",
      "barrier": 216,
      "reaction_energy": -95,
      "error": 3,
      "type": "addition"
    },
    {
      "product": "NC(=O)CCC(O)OCC=O",
      "barrier": 284,
      "reaction_energy": 30,
      "error": 3,
      "type": "addition"
    },
    {
      "product": "O=C(O)CCC(=O)NCCO",
      "barrier": 327,
      "reaction_energy": -59,
      "error": 3,
      "type": "addition"
    }
  ]
}